Loss of ethanol, calculated (gas phase, no zero-point energy; closed-shell steps only; from a machine-learned potential, ±0.02 eV)

(barrier; eV)
CCON(C)C(C)O>>C/N=C(/C)O.CCO  2.71
CCO/C(CN)=C(/C)CC>>CCC(C)=C=CN.CCO  3.40
CCOCCSCBr>>C=CSCBr.CCO  2.94
CCON(C)C(C)O>>C=NC(C)O.CCO  2.50